Loss of ethane, calculated barrier and reaction energy (electronic energies, gas phase; products apart; closed-shell steps only; from a machine-learned potential, ±0.7 kcal/mol)

barrier, reaction energy in kcal/mol
CCC1(C)NSCC(C)=C1C → CC.CC1=NSCC(C)=C1C: 103, 9
CCC(C)/C(=C\N)SC → C/C=C(\C=N)SC.CC: 76, 20
C=C/C=N/[C@H](O)[C@](C)(O)CC → C=C/C=N/C(O)C(C)=O.CC: 91, 11
CCNCC(F)(CC)CS → CC.CCNC/C(F)=C\S: 86, 27